Isomers, calculated energies in kJ/mol (gas phase, electronic energies; best shapes found; ±3 kJ/mol)

[C-]#[N+]C1=CC1/C=C/OC  0
COC1C#[N+][C-]=CC=C1  57
COC1=CC2CC2=N[C]1  104
COC1=C=NC2=CC2C1  118
C=C(C#[N+][C-]1C=C1)OC  143